Calculated reactions (gas phase, electronic energies; relative to separate molecules; closed-shell steps only)

reaction, barrier (kJ/mol)
C#C[S+]1[BH2-]C1P.S[C@]12CC[C@H]1C2>>C#CSC(P)BCC1(S)CCC1,149 ± 4
COCCC(C)N=[N+]=[N-]>>C/C=N/CCOC.N#N,181 ± 9
COCCC(C)N=[N+]=[N-]>>C/N=C/CCOC.N#N,183 ± 9
COCCC(C)N=[N+]=[N-]>>C/N=C\CCOC.N#N,187 ± 9
COCCC(C)N=[N+]=[N-]>>C=CCCOC.[N-]=[N+]=N,194 ± 3
COCCC(C)N=[N+]=[N-]>>C/C=C/COC.[N-]=[N+]=N,197 ± 3
COCCC(C)N=[N+]=[N-]>>COCC/C(C)=N/N=N,260 ± 3
COP(=O)(OC)OC(C)CCC(=O)O>>C/C=C/CC(=O)O.COP(=O)(O)OC,238 ± 4
CC(C=[N+]=[N-])CCC(F)(F)F>>CC(CCC(F)(F)F)C1N=N1,201 ± 9
CC(C=[N+]=[N-])CCC(F)(F)F>>FC(F)(F)CCC1C=NNC1,211 ± 3
CC(C=[N+]=[N-])CCC(F)(F)F>>C[C@H]1C=NN[C@@H]1CC(F)(F)F,211 ± 3
CC(C=[N+]=[N-])CCC(F)(F)F>>C/C(=C/N=N)CCC(F)(F)F,227 ± 3
CC(C=[N+]=[N-])CCC(F)(F)F>>C[C@H]1C=NN[C@@H](C(F)(F)F)C1,232 ± 3
CC(C=[N+]=[N-])CCC(F)(F)F>>C#[N+][NH-].C/C=C/CC(F)(F)F,267 ± 3
COP(=O)(OC)OC(C)CC[N+](=O)[O-]>>COOP(=O)(OC)OC(C)CCN=O,418 ± 5
CC(CCS)N[N+](=O)[O-]>>CC(CCS)/N=[N+](\[O-])O,160 ± 3
CC(CCS)N[N+](=O)[O-]>>CC(=N)CCS.O=NO,221 ± 3
CC(CCS)N[N+](=O)[O-]>>C/C=C/CS.N=[N+]([O-])O,237 ± 3
CC(CCS)N[N+](=O)[O-]>>CC(CC[SH]=O)NN=O,283 ± 3
CC(CCS)N[N+](=O)[O-]>>CC(CCS)O[N+](=N)[O-],288 ± 3
CC(CCS)N[N+](=O)[O-]>>CC1CCO[N+](=O)N1.[SH-],321 ± 9